Loss of methanethiol, calculated reaction energy and barrier (electronic energies, gas phase; products apart; closed-shell steps only; machine-learned potential, ±0.7 kcal/mol)

reaction energy, barrier in kcal/mol
C=C(N)POC(/C=C\O)SC → C=C(N)PO/C=C/C=O.CS: +16.5, 31.5
CCOCC(C)(O)SC → CCOCC(C)=O.CS: +11.8, 47.1
CC/C(=C(\F)C#N)C(O)SC → CC/C(C=O)=C(\F)C#N.CS: +12.2, 48.8
CS[C@@](N)(F)[C@@](C)(N)Br → CC(N)(Br)C(=N)F.CS: +17.0, 55.9
C=CC(C#CN)(CS)SC → C=CC(=C=C=N)CS.CS: +18.7, 57.9
CS/C(C)=C\S → C=C=CS.CS: +39.5, 86.8